Calculated reactions (gas phase, no zero-point energy; closed-shell steps only; machine-learned potential)

Reactions of O=CC1CN=CN1O
  O[C@H]1ON2C=NC[C@@H]12   Ea = 53 ± 1 kcal/mol
  O=N/C=N\C/C=C/O   Ea = 55 ± 1 kcal/mol
  O.O=CC1C=NC=N1   Ea = 55 ± 2 kcal/mol  (loss of water)
  O.O=CC1=NC=NC1   Ea = 56 ± 1 kcal/mol  (loss of water)
  O=C[C@H]1CN[C@H]2ON12   Ea = 72 ± 1 kcal/mol
  O[C@@H]1[C@@H]2C=N[C@H]1N2O   Ea = 75 ± 2 kcal/mol

---

Reactions of O=C1CC2CCN2O1
  O=C(O)CC1CC=N1   Ea = 51 ± 1 kcal/mol
  C=CN1CC1.O=C=O   Ea = 57 ± 1 kcal/mol  (loss of carbon dioxide)
  C=CCC(=O)ON=C   Ea = 68 ± 2 kcal/mol

---

Reactions of C[C@]1(O)C[C@H]1P
  CC(C)(O)C=P   Ea = 65 ± 1 kcal/mol
  C=C(P)C(C)O   Ea = 67 ± 1 kcal/mol
  CC1=CC1.OP   Ea = 73 ± 1 kcal/mol
  C=C1CC1P.O   Ea = 78 ± 1 kcal/mol  (loss of water)
  CC1=CC1P.O   Ea = 84 ± 1 kcal/mol  (loss of water)

---

Reactions of C=NCC#CS
  C1#CSCNC1   Ea = 39 ± 1 kcal/mol
  C#N.C=C=CS   Ea = 42 ± 1 kcal/mol  (loss of hydrogen cyanide)
  C=NCC=C=S   Ea = 45 ± 1 kcal/mol
  SC1=CC=NC1   Ea = 59 ± 1 kcal/mol
  C=N/C=C\[C]S   Ea = 62 ± 1 kcal/mol  ([1,2] hydrogen shift)

---

Reactions of CCC1(C(=N)N)CCN1
  C=C(CC)C(=N)N.C=N   Ea = 69 ± 2 kcal/mol  (retro-[2+2] cycloaddition)

---

Reactions of C=C1C[C@H](O)[C@@H](C)O1
  C=C(C)OC(C)C=O   Ea = 52 ± 1 kcal/mol
  C=CC(O)CC(C)=O   Ea = 54 ± 1 kcal/mol
  C=C1C=CC(C)O1.O   Ea = 67 ± 1 kcal/mol  (loss of water)
  C=CC(O)CC(=C)O   Ea = 70 ± 1 kcal/mol
  C=C1CC=C(C)O1.O   Ea = 77 ± 1 kcal/mol  (loss of water)
  C=C(CC=O)OCC   Ea = 91 ± 1 kcal/mol